Calculated reaction energies (gas phase, no zero-point energy; products apart; closed-shell steps only; machine-learned potential, ±0.6 kcal/mol)

From Nc1nccc([SiH3])n1
- N=c1nccc([SiH3])[nH]1: energy change 16.1 kcal/mol  (hydrogen shift)
- N=c1nc([SiH3])cc[nH]1: energy change 17.7 kcal/mol  ([1,3] hydrogen shift)
- NC1=NC=CC(=[SiH2])N1: energy change 32.9 kcal/mol  ([1,3] hydrogen shift)
- N=C1N=CCC([SiH3])=N1: energy change 34.2 kcal/mol  ([1,5] hydrogen shift)
- NC1=NCC=C2[SiH2]N21: energy change 36.9 kcal/mol
- N[C@H]1N=C[C@@H]2[SiH2]C2=N1: energy change 65.7 kcal/mol

From C#CCc1ccnc(S(C)(=O)=O)n1
- C#CCc1ccnc(S(=C)(=O)O)n1: energy change 43.8 kcal/mol  ([1,3] hydrogen shift)
- C#C/C=C1\CC=NC(S(C)(=O)=O)=N1: energy change 23.6 kcal/mol  (hydrogen shift)

From C=C(CS)N(CC)CCl
- CCN(CCl)C1(C)CS1: energy change -1.1 kcal/mol
- C/C(CS)=N\CCl.C=C: energy change 21.6 kcal/mol  (loss of ethylene)
- [CH-]=C(CS)[NH+](CC)CCl: energy change 68.6 kcal/mol  ([1,3] hydrogen shift)
- C=C.C=C(CS)NCCl: energy change 21.5 kcal/mol  (loss of ethylene)
- C=CN(CC)CCl.C=S: energy change 28.3 kcal/mol